Computed reactions, easiest found (gas phase, electronic energies; products apart; closed-shell steps only; from a machine-learned potential)

Start: C[C@@H](CN)[C@@H](P)C(C)(C)O

| product | reaction energy (kcal/mol) | barrier (kcal/mol) | kind |
|---|---|---|---|
| CC(C)=O.CC(C=[PH3])CN | 52 ± 1 | 61 ± 1 | loss of acetone |
| C=C(C)[C@H](P)[C@@H](C)CN.O | 15 ± 1 | 67 ± 1 | loss of water |
| C/C(=C/C(C)(C)O)CN.P | 23 ± 1 | 67 ± 1 |  |
| CC(CNP)CC(C)(C)O | -3 ± 1 | 73 ± 1 |  |
| C=C(C)C(P)C(C)(C)O.N | 11 ± 1 | 77 ± 1 | loss of ammonia |
| CC(C)=O.CC(CN)CP | 8 ± 1 | 86 ± 1 | loss of acetone |
| C.CC(=O)[C@H](P)[C@@H](C)CN | 5 ± 1 | 88 ± 1 | loss of methane |
| CC(C)[C@@](O)(P)[C@@H](C)CN | 6 ± 1 | 90 ± 1 |  |
| C=C(C)O.CC(CN)CP | 19 ± 1 | 103 ± 2 |  |